Loss of hydrogen, calculated (electronic energies, gas phase; products apart; closed-shell steps only)

(reaction energy, barrier; eV)
CC(C)(C)C1CCC1>>CC(C)(C)[C@]12C[C@H]1C2.[H][H]  2.32 ± 0.01  4.82 ± 0.09
NC1CCC1>>N=C1CCC1.[H][H]  1.24 ± 0.02  4.53 ± 0.02
C=CC(O)OCCl>>C=CC(=O)OCCl.[H][H]  0.46 ± 0.02  3.92 ± 0.02
CC[SiH](C)Cl>>C/C=[Si](/C)Cl.[H][H]  2.56 ± 0.02  3.89 ± 0.02
OCOC([SiH3])Br>>O=COC([SiH3])Br.[H][H]  0.58 ± 0.02  3.66 ± 0.02
ClCC1CCC1>>ClC=C1CCC1.[H][H]  1.61 ± 0.02  5.05 ± 0.02
[SiH3]C1CCC1>>C1C[C@H]2[SiH2][C@@H]12.[H][H]  2.01 ± 0.02  4.10 ± 0.02
OCC1CCC1>>O=CC1CCC1.[H][H]  1.04 ± 0.01  3.93 ± 0.01
OC1CCC1>>O=C1CCC1.[H][H]  0.88 ± 0.01  3.92 ± 0.01
CC[SiH](C)Cl>>C[Si]1(Cl)CC1.[H][H]  2.07 ± 0.02  4.22 ± 0.02
CC1=C(F)CN1>>C=C1NC=C1F.[H][H]  1.73 ± 0.02  3.65 ± 0.02
OBC(F)S>>O=BC(F)S.[H][H]  1.03 ± 0.02  2.86 ± 0.02